Computed reactions and barriers (gas phase, electronic energies; products apart; ±0.02 eV)

C[C@@H]1N[C@H]2[C@@H]1[NH:2][C@@H:1](C)[S:3]2 → C[C@@H]1N[C@H]([SH:3])[C@@H]1/[N:2]=[CH:1]/C (rearrangement): broken C1–S3, N2–H4; formed S3–H4; barrier 1.74 eV   ΔE = 0.50 eV

C[C@H]1[C@H]2N[C@@H](C)[S:3][C@H:2]2[NH:1]1 → C[C@H]1[C@@H](N[C@@H](C)[SH:3])[CH:2]=[N:1]1 (rearrangement): broken N1–H4, C2–S3; formed S3–H4; barrier 3.09 eV   ΔE = 0.73 eV

* * *

NCC(O)C(N=[CH2:1])=[CH2:2] → NCC(O)C1=N[CH2:1][CH2:2]1 (ring closure (ring of 4)): formed C1–C2; barrier 1.65 eV   ΔE = 0.01 eV

C=[C:2](N=[CH2:1])[CH:3](CN)[OH:4] → C=[C:2]=N[CH3:1].NC[CH:3]=[O:4] (fragmentation): broken C2–C3, O4–H5; formed C1–H5; barrier 2.66 eV   ΔE = 0.98 eV

C=NC(=C)[CH:1]([OH:2])[CH2:3]N → C=NC(=C)/[CH:1]=[CH:3]/N.[OH2:2] (loss of water): broken C1–O2, C3–H4; formed O2–H4; barrier 3.41 eV   ΔE = 0.28 eV